Lowest calculated barriers found (gas phase, electronic energies; reactants and products apart; closed-shell steps only)

{"reactant": "Cl.N=CCC1CC1", "reactions_kcal_mol": [{"product": "NC(Cl)CC1CC1", "reaction_energy": -19.4, "barrier": 6.1, "error": 0.5, "type": "addition"}, {"product": "CC(CCl)CC=N", "reaction_energy": -26.2, "barrier": 51.0, "error": 0.5}, {"product": "CC1CC1.N=CCl", "reaction_energy": 3.4, "barrier": 72.1, "error": 0.5}]}

{"reactant": "C/N=C1\\CCCOC1C", "reactions_kcal_mol": [{"product": "C/C=C(\\CCC=O)NC", "reaction_energy": 3.8, "barrier": 65.2, "error": 0.6}, {"product": "C=CC/C(=N\\C)C(C)O", "reaction_energy": 8.9, "barrier": 80.0, "error": 0.7}, {"product": "C=NC(=C)C(C)OCC", "reaction_energy": 19.1, "barrier": 94.9, "error": 0.6}]}

{"reactant": "CC(C)(C)C(=N)Cc1ccc(Cl)cc1", "reactions_kcal_mol": [{"product": "CC(C)(C)[C@H]1N[C@H]1c1ccc(Cl)cc1", "reaction_energy": 17.4, "barrier": 71.7, "error": 2.2}, {"product": "CC(C)(C)C#N.Cc1ccc(Cl)cc1", "reaction_energy": 4.3, "barrier": 93.9, "error": 1.0}, {"product": "CC(C)(C)C1=NC2CC(Cl)=CC=C2C1", "reaction_energy": 15.9, "barrier": 98.7, "error": 1.0}]}